Isomers by computed energy, kJ/mol (gas phase, electronic energies; best shapes found; from a machine-learned potential, ±3 kJ/mol)

| isomer | energy |
|---|---|
| COC1(C)NC(=O)CS1 | 0 |
| COC1(C)NCC(=O)S1 | 52 |
| CO[C@@]1(C)N[C@@H]2O[C@@H]2S1 | 181 |

---

| isomer | energy |
|---|---|
| CC=C=NC[C@@H](C)[C@@H](C)N | 0 |
| C/C=C1\N[C@@H]1[C@@H](C)[C@@H](C)N | 48 |
| C/C=[C-]/[NH+]=C/[C@@H](C)[C@@H](C)N | 157 |